Calculated start, saddle point and product (gas phase, electronic energies; from a machine-learned potential, ±0.5 kcal/mol)

C[C@H](Cl)[C@@](O)(F)S → CC(Cl)C(O)=S.F (loss of hydrogen fluoride)

Reactant (Å):
C 1.41 0.71 -0.51
C 0.73 -0.50 0.10
Cl 0.88 -1.90 -0.99
C -0.75 -0.27 0.41
O -1.20 -1.35 1.11
F -0.80 0.86 1.22
S -1.80 0.05 -1.04
H 1.34 1.56 0.16
H 0.96 0.95 -1.47
H 2.47 0.48 -0.68
H 1.19 -0.79 1.04
H -2.16 -1.32 1.14
H -1.92 1.36 -0.78

Transition state (Å), 36.5 kcal/mol above it:
C 1.37 0.66 -0.62
C 0.73 -0.51 0.08
Cl 1.02 -2.01 -0.86
C -0.78 -0.45 0.21
O -1.23 -1.29 1.09
F -0.87 1.19 1.08
S -1.84 0.16 -1.03
H 1.23 1.56 -0.03
H 0.94 0.80 -1.61
H 2.44 0.46 -0.73
H 1.14 -0.68 1.07
H -2.20 -1.32 1.02
H -1.58 1.24 0.04

Product (Å), at -1.7 kcal/mol:
C 1.24 0.53 0.08
C 0.60 -0.83 0.24
Cl 1.20 -1.95 -1.03
C -0.90 -0.86 0.16
O -1.36 -2.03 0.62
F -0.48 3.12 -1.00
S -1.89 0.32 -0.38
H 0.86 1.21 0.83
H 1.04 0.94 -0.90
H 2.32 0.43 0.20
H 0.88 -1.30 1.19
H -2.32 -2.02 0.53
H -0.84 2.28 -0.83

Changing bonds at start, saddle and product (Å; atoms numbered as listed): C4-F6 1.39, 1.85, 4.17; S7-H13 1.34, 1.55, 2.27; F6-H13 2.35, 1.26, 0.93